Lowest calculated barriers found (electronic energies, gas phase; reactants and products apart; closed-shell steps only)

{"reactant": "CC1(OC=S)CN=CO1", "reactions_kcal_mol": [{"product": "Cc1cnco1.O=CS", "barrier": 32.4, "reaction_energy": 1.3, "error": 0.6}, {"product": "C=C1CN=CO1.O=CS", "barrier": 36.8, "reaction_energy": 17.1, "error": 0.6}, {"product": "C[C@]12C=N[C@H](O1)SCO2", "barrier": 43.1, "reaction_energy": 3.6, "error": 0.6}, {"product": "C=C(C/N=C\\O)OC=S", "barrier": 63.2, "reaction_energy": 21.4, "error": 0.6}, {"product": "CC(/C=N\\C=O)OC=S", "barrier": 71.1, "reaction_energy": 9.2, "error": 0.6}]}


{"reactant": "O=C([SiH3])C1CC1", "reactions_kcal_mol": [{"product": "[SiH3]C1=CCCO1", "barrier": 49.1, "reaction_energy": -8.9, "error": 0.4, "type": "[1,3] shift of a group"}, {"product": "OC(=[SiH2])C1CC1", "barrier": 56.2, "reaction_energy": 27.7, "error": 0.5, "type": "[1,3] hydrogen shift"}, {"product": "C=CCC(=O)[SiH3]", "barrier": 61.5, "reaction_energy": -2.5, "error": 2.1}, {"product": "C/C=C/C(=O)[SiH3]", "barrier": 61.5, "reaction_energy": -7.9, "error": 2.1}, {"product": "C=C/C=C(\\O)[SiH3]", "barrier": 63.0, "reaction_energy": -2.4, "error": 0.4}, {"product": "C1CC1C1O[SiH2]1", "barrier": 64.3, "reaction_energy": -0.6, "error": 0.4}, {"product": "O[C@]1([SiH3])[C@H]2C[C@H]21", "barrier": 68.6, "reaction_energy": 27.6, "error": 0.5}, {"product": "OC([SiH3])=C1CC1", "barrier": 71.5, "reaction_energy": 16.5, "error": 0.4, "type": "[1,3] hydrogen shift"}, {"product": "C=C(C)C(=O)[SiH3]", "barrier": 75.2, "reaction_energy": -8.2, "error": 2.1}, {"product": "C1CC1.O=C=[SiH2]", "barrier": 81.2, "reaction_energy": 29.5, "error": 0.5}]}


{"reactant": "C=C1C[SiH2]CC(O)C1=N", "reactions_kcal_mol": [{"product": "CC(=C=N)C[SiH2]CC=O", "barrier": 54.7, "reaction_energy": 19.4, "error": 0.6}, {"product": "C=C1C[SiH2]C=CC1=N.O", "barrier": 68.7, "reaction_energy": 12.2, "error": 0.6, "type": "loss of water"}, {"product": "C=C(C[SiH2]C)C(=N)C=O", "barrier": 94.9, "reaction_energy": 11.3, "error": 0.6}]}


{"reactant": "CSc1c[nH]c2ccccc12", "reactions_kcal_mol": [{"product": "CSC1=C2C=CC=CC2N=C1", "barrier": 58.8, "reaction_energy": 40.2, "error": 0.8, "type": "hydrogen shift"}, {"product": "C=S.c1ccc2[nH]ccc2c1", "barrier": 86.3, "reaction_energy": 28.2, "error": 2.1}, {"product": "C1=CC2CSc3c[nH]c(c32)C1", "barrier": 124.2, "reaction_energy": 25.2, "error": 0.8}]}


{"reactant": "C[C@H](F)C[C@@H]1[SiH2]C[C@H]1C", "reactions_kcal_mol": [{"product": "C=CC[C@@H]1[SiH2]C[C@H]1C.F", "barrier": 56.9, "reaction_energy": 18.0, "error": 0.6, "type": "loss of hydrogen fluoride"}, {"product": "C=CC[SiH2]CCC(C)F", "barrier": 64.1, "reaction_energy": -0.2, "error": 2.1}, {"product": "CC(F)CC(=[SiH2])C(C)C", "barrier": 94.0, "reaction_energy": 26.2, "error": 0.6}]}


{"reactant": "OC12OCCN1O2", "reactions_kcal_mol": [{"product": "[O-][N+]1=C(O)OCC1", "barrier": 30.0, "reaction_energy": 1.7, "error": 0.5, "type": "ring opening"}, {"product": "N=CCOC(=O)O", "barrier": 41.8, "reaction_energy": -52.9, "error": 0.5}, {"product": "C=NC(=O)O.C=O", "barrier": 44.5, "reaction_energy": -24.9, "error": 2.1, "type": "loss of formaldehyde"}, {"product": "OC1(O)N=CCO1", "barrier": 47.0, "reaction_energy": -45.0, "error": 0.5}, {"product": "O=C1OCCN1O", "barrier": 47.4, "reaction_energy": -22.3, "error": 2.1}, {"product": "O=C1ON1CCO", "barrier": 50.5, "reaction_energy": 6.2, "error": 0.5}, {"product": "O=C1OCCNO1", "barrier": 56.3, "reaction_energy": -15.2, "error": 0.5}]}


{"reactant": "C=NCC(C)(C=O)C(C)=O", "reactions_kcal_mol": [{"product": "C=C1OCNCC1(C)C=O", "barrier": 42.6, "reaction_energy": 2.9, "error": 0.7}, {"product": "C=NCO/C(C)=C(\\C)C=O", "barrier": 43.2, "reaction_energy": 16.0, "error": 0.7, "type": "[3,3] sigmatropic shift"}, {"product": "C=NCO/C(C)=C(/C)C=O", "barrier": 47.7, "reaction_energy": 16.9, "error": 0.7, "type": "[3,3] sigmatropic shift"}, {"product": "C=NC.CC(=O)C(C)=C=O", "barrier": 63.7, "reaction_energy": 17.3, "error": 0.7}, {"product": "C[C@]1(C=O)C=NC[C@@]1(C)O", "barrier": 67.0, "reaction_energy": -8.6, "error": 0.7}, {"product": "C=NCC(C)(C=O)C(=C)O", "barrier": 70.0, "reaction_energy": 12.7, "error": 0.7, "type": "[1,3] hydrogen shift"}, {"product": "C[C@H]1OCN=C[C@@]1(C)C=O", "barrier": 73.6, "reaction_energy": -3.4, "error": 0.7}, {"product": "C=N[C@@H]1[C@@](C)(C=O)[C@@]1(C)O", "barrier": 74.0, "reaction_energy": 14.5, "error": 2.1}, {"product": "C=N/C=C(/C)C=O.CC=O", "barrier": 74.8, "reaction_energy": 21.6, "error": 0.7, "type": "loss of acetaldehyde"}, {"product": "C=NCC(=C)C(C)=O.C=O", "barrier": 76.5, "reaction_energy": 29.8, "error": 0.7, "type": "loss of formaldehyde"}]}


{"reactant": "NC#CC(=O)S.S=C1SN=C1S", "reactions_kcal_mol": [{"product": "NC#CC(O)(S)N1SC(=S)C1=S", "barrier": 14.9, "reaction_energy": -9.2, "error": 0.9, "type": "addition"}, {"product": "[NH2+]=C=C(C(=O)S)N1SC([S-])=C1S", "barrier": 15.6, "reaction_energy": -3.6, "error": 0.8, "type": "addition"}, {"product": "N=C=C(C(=O)S)C1(S)NSC1=S", "barrier": 16.1, "reaction_energy": -35.7, "error": 0.9, "type": "addition"}, {"product": "NC1=C(C(=O)S)SC2=S13=NC23S", "barrier": 19.4, "reaction_energy": -18.2, "error": 0.9}]}


{"reactant": "CC(=O)c1c[nH]c2ccccc12", "reactions_kcal_mol": [{"product": "CC(=O)C1=c2ccccc2=NC1", "barrier": 55.6, "reaction_energy": 30.1, "error": 0.8, "type": "hydrogen shift"}, {"product": "CC(=O)C1=C2C=CC=CC2N=C1", "barrier": 61.5, "reaction_energy": 42.5, "error": 0.8, "type": "hydrogen shift"}]}


{"reactant": "CC1(CF)CCNCC1=S", "reactions_kcal_mol": [{"product": "C[C@]1(CF)CCN2C[C@@]21S", "barrier": 42.4, "reaction_energy": 12.0, "error": 0.7}, {"product": "CC1(CF)CCNC=C1S", "barrier": 58.9, "reaction_energy": -5.3, "error": 0.7, "type": "[1,3] hydrogen shift"}, {"product": "C=C(S)C(C)(CF)CC=N", "barrier": 63.0, "reaction_energy": 13.5, "error": 0.7}, {"product": "C=NCCC(C)(C=S)CF", "barrier": 67.2, "reaction_energy": 18.8, "error": 2.1}, {"product": "C=CNC/C(S)=C(\\C)CF", "barrier": 68.5, "reaction_energy": 19.5, "error": 0.7}, {"product": "C/C(=C/F)CCNCC=S", "barrier": 68.7, "reaction_energy": 23.5, "error": 0.7}, {"product": "C[C@]1(CF)[C@H]2C[NH2+]C[C@]21[S-]", "barrier": 73.9, "reaction_energy": 43.5, "error": 0.8}, {"product": "C=NCC(=S)C(C)(C)CF", "barrier": 112.6, "reaction_energy": 16.1, "error": 0.7}]}


{"reactant": "C=C(O)C(=C)Cl.N=C=NC(=O)N1OO1", "reactions_kcal_mol": [{"product": "C=C(Cl)C(=O)CC(O)(N=C=N)N1OO1", "barrier": 13.9, "reaction_energy": -23.2, "error": 1.0, "type": "addition"}]}


{"reactant": "C=C=C(C)COC", "reactions_kcal_mol": [{"product": "C=CC(=C)C.C=O", "barrier": 47.7, "reaction_energy": -4.9, "error": 0.3, "type": "loss of formaldehyde"}, {"product": "C#CC(=C)C.CO", "barrier": 71.9, "reaction_energy": 15.4, "error": 0.3, "type": "loss of methanol"}, {"product": "C=O.CC#CCC", "barrier": 88.5, "reaction_energy": 7.3, "error": 0.3, "type": "loss of formaldehyde"}, {"product": "CC1=CCCOC1", "barrier": 106.3, "reaction_energy": -33.9, "error": 0.4}]}